Calculated reactions, lowest barriers found (gas phase, no zero-point energy; reactants and products apart; closed-shell steps only; from a machine-learned potential)

# C/C(Br)=C(\Cl)SN(C)O

| product | barrier (kcal/mol) | reaction energy (kcal/mol) | kind |
|---|---|---|---|
| CC(Br)/C(Cl)=[S+]\N(C)[O-] | 29.9 ± 0.6 | 20.4 ± 0.6 | [1,5] hydrogen shift |
| CC(Br)C(=S)Cl.CN=O | 31.1 ± 0.6 | 10.2 ± 0.6 |  |
| C=NO.CC(Br)C(=S)Cl | 33.7 ± 0.6 | -2.7 ± 0.6 |  |
| CN(O)C(C)(Br)C(=S)Cl | 36.0 ± 2.1 | -10.2 ± 0.6 | [1,3] shift of a group |
| C=NS/C(Cl)=C(/C)Br.O | 51.3 ± 2.1 | -23.1 ± 0.6 | loss of water |
| C/C(Br)=C(/S)Cl.CN=O | 51.5 ± 2.1 | 15.0 ± 0.7 |  |

# CC1(C#CC(=O)Cl)NCO1

| product | barrier (kcal/mol) | reaction energy (kcal/mol) | kind |
|---|---|---|---|
| C=N.CC(=O)C#CC(=O)Cl | 40.5 ± 0.7 | 1.3 ± 0.7 | retro-[2+2] cycloaddition |
| C=O.CC(=N)C#CC(=O)Cl | 41.2 ± 0.7 | 1.3 ± 0.7 | retro-[2+2] cycloaddition |
| CC12OCN1C2=C=C(O)Cl | 64.2 ± 0.7 | 38.0 ± 0.7 |  |
| C/C(C#CC(=O)Cl)=N/CO | 76.3 ± 0.7 | -15.8 ± 0.7 |  |

# CPC(=O)C(O)O

| product | barrier (kcal/mol) | reaction energy (kcal/mol) | kind |
|---|---|---|---|
| CPC(=O)C=O.O | 46.0 ± 0.5 | 13.1 ± 0.5 | loss of water |
| C/P=C(/O)C(O)O | 52.0 ± 0.5 | 9.9 ± 0.5 | [1,3] hydrogen shift |
| CP.O=CO.[C-]#[O+] | 54.4 ± 0.5 | 5.7 ± 0.5 |  |
| CP[C@@]1(O)O[C@H]1O | 55.5 ± 0.5 | 20.5 ± 0.5 |  |
| CP(C=O)C(O)O | 62.6 ± 2.1 | 5.0 ± 0.5 |  |
| CPC(O)=C(O)O | 77.7 ± 0.5 | 7.0 ± 0.5 | [1,3] hydrogen shift |
| CPC=O.O=CO | 81.7 ± 0.5 | 5.2 ± 0.5 | loss of formic acid |
| COC(=P)C(O)O | 82.0 ± 0.5 | 20.4 ± 0.5 | [1,3] shift of a group |

# COCC(C)C(C)C

| product | barrier (kcal/mol) | reaction energy (kcal/mol) | kind |
|---|---|---|---|
| C=O.CC(C)C(C)C | 88.5 ± 0.3 | 8.9 ± 0.3 | loss of formaldehyde |
| C.C=O.CC=C(C)C | 91.2 ± 0.3 | 26.6 ± 0.3 |  |

# C/C=N/[C@@]12S[C@@H]1[C@@H]2NCC

| product | barrier (kcal/mol) | reaction energy (kcal/mol) | kind |
|---|---|---|---|
| C/C=N/C(C=S)=C\NCC | 18.2 ± 0.7 | -36.4 ± 0.7 |  |
| C/C=N/C(=S)/C=C/NCC | 31.0 ± 0.7 | -40.5 ± 0.7 |  |
| C/C=N/C(C=S)=C/NCC | 31.2 ± 0.8 | -36.5 ± 0.7 |  |

# C[SiH2]C1CO1.NSC1C=N1

| product | barrier (kcal/mol) | reaction energy (kcal/mol) | kind |
|---|---|---|---|
| C[C@@H]1CO[C@@H]2[C@H](SN)N2[SiH2]1 | 36.2 ± 0.7 | -66.2 ± 0.7 |  |

# CC1([SiH3])CN1.CC1C=CC=N1

| product | barrier (kcal/mol) | reaction energy (kcal/mol) | kind |
|---|---|---|---|
| C[C@@H]1CC=CN1[SiH2][C@@]1(C)CN1 | 34.4 ± 0.8 | -36.0 ± 0.8 | addition |
| C[C@@H]1C[C@@H]([SiH2][C@@]2(C)CN2)C=N1 | 57.5 ± 0.8 | -27.7 ± 0.8 | addition |

# C[C@@H](N)[C@@H]1COCO1

| product | barrier (kcal/mol) | reaction energy (kcal/mol) | kind |
|---|---|---|---|
| C/C(N)=C/COCO | 73.0 ± 0.6 | 3.9 ± 0.6 |  |
| C=CC1COCO1.N | 77.5 ± 0.6 | 19.3 ± 0.6 | loss of ammonia |
| C=C(OCO)C(C)N | 83.8 ± 0.6 | 6.0 ± 0.6 |  |
| C[C@H](OC=O)[C@@H](C)N | 86.5 ± 2.1 | -19.3 ± 0.6 |  |

# CC(C)OC(=S)C(C)(N)O

| product | barrier (kcal/mol) | reaction energy (kcal/mol) | kind |
|---|---|---|---|
| CC(=O)C(=S)OC(C)C.N | 39.0 ± 0.7 | 11.0 ± 0.7 | loss of ammonia |
| C=CC.CC(N)(O)C(=O)S | 44.4 ± 0.7 | 14.5 ± 0.7 | loss of propene |
| CC(C)O[C@@]1(S)O[C@]1(C)N | 48.6 ± 0.7 | 21.7 ± 0.7 |  |
| CC(=N)C(=S)OC(C)C.O | 57.6 ± 0.7 | 11.1 ± 0.7 | loss of water |
| C=C(O)C(=S)OC(C)C.N | 70.5 ± 0.7 | 14.1 ± 0.7 | loss of ammonia |

# CCSC#CC#CCN

| product | barrier (kcal/mol) | reaction energy (kcal/mol) | kind |
|---|---|---|---|
| C=C.NCC#CC=C=S | 44.4 ± 0.6 | 18.6 ± 0.6 | loss of ethylene |
| C#CC#CSCC.C=N | 76.6 ± 0.7 | 25.6 ± 0.6 |  |
| CC1SC1=C=C=CCN | 82.7 ± 2.1 | 1.2 ± 0.6 |  |
| CCSC#C/C=C1\CN1 | 93.2 ± 0.7 | 10.0 ± 0.6 |  |

# N#CC(Cl)(ON)C(P)=S

| product | barrier (kcal/mol) | reaction energy (kcal/mol) | kind |
|---|---|---|---|
| N#CC(Cl)(ON)C(=P)S | 38.5 ± 0.6 | 0.0 ± 0.6 | [1,3] hydrogen shift |
| N#C[C@@](Cl)(ON)[C@@H]1PS1 | 43.1 ± 2.1 | -20.7 ± 0.6 |  |
| N=C=C(Cl)C(P)=S.N=O | 49.2 ± 0.6 | 40.9 ± 0.6 |  |
| N=C=C(Cl)ON.P=C=S | 60.0 ± 0.6 | 43.6 ± 0.6 |  |

# SC1=C(Br)OCCC1

| product | barrier (kcal/mol) | reaction energy (kcal/mol) | kind |
|---|---|---|---|
| [S-]C1CCC[O+]=C1Br | 46.8 ± 0.6 | 45.9 ± 0.6 | [1,2] hydrogen shift |
| [O-]/C(Br)=C1\CCC[SH+]1 | 53.0 ± 2.1 | 16.1 ± 0.6 | [1,4] shift of a group |
| C=CCC(S)C(=O)Br | 59.0 ± 0.6 | -5.0 ± 0.6 |  |
| C=COC(Br)C(=C)S | 90.8 ± 0.6 | 19.6 ± 0.6 |  |